Isomers, calculated energies in kcal/mol (electronic energies, gas phase; best shapes found; from a machine-learned potential, ±0.7 kcal/mol)

C=C(C)OCOB(O)CC < CCB(O)C(C)(C)OC=O < CCB(O)C1(C)COCO1 < CCB(O)/C(C)=C\OCO < CCB(O)/C(C)=C/OCO < C=C(COCO)B(O)CC
0.0, 3.9, 24.2, 28.5, 28.9, 31.3

---

CC[C@@]1(CCS)CO[C@@H](O)C1 < CCC(CO)(CC=O)CCS < CCC(/C=C\O)(CO)CCS
0.0, 9.0, 18.2